[1,4] hydrogen shift, calculated (gas phase, electronic energies; closed-shell steps only; from a machine-learned potential, ±0.6 kcal/mol)

(barrier; kcal/mol)
COCC(C)N=[N+]=[N-]>>COC/C(C)=N\N=N  61
CC(C)N=[N+]=[N-]>>CC(C)=NN=N  60
CC(C)C(C)N=[N+]=[N-]>>C/C(=N\N=N)C(C)C  60
C=CCCCN=[N+]=[N-]>>C=CCC/C=N\N=N  62
COC(=O)C(C)N=[N+]=[N-]>>COC(=O)/C(C)=N\N=N  62
[N-]=[N+]=NCCC1CCC1>>N=N/N=C/CC1CCC1  59
CC(N=[N+]=[N-])c1ccccc1>>C/C(=N/N=N)c1ccccc1  61
CCCNC(Cl)=C=O>>CC/C=[NH+]/C(Cl)=C/[O-]  34
[N-]=[N+]=NCCC(F)F>>N=N/N=C/CC(F)F  61
CC(CCO)N=[N+]=[N-]>>C/C(CCO)=N/N=N  62
C#CC(C)N=[N+]=[N-]>>C#C/C(C)=N\N=N  61
CC(CCl)N=[N+]=[N-]>>C/C(CCl)=N\N=N  62
[N-]=[N+]=NCCC(F)F>>N=N/N=C\CC(F)F  65
[N-]=[N+]=NCCC1CCC1>>N=N/N=C\CC1CCC1  63
C/C=N\C(OC)=C(\N)O>>C/C=[NH+]\C(OC)=C(\N)[O-]  14
COCCCN=[N+]=[N-]>>COCC/C=N\N=N  62